Calculated reaction energies (gas phase, no zero-point energy; products apart; ±0.8 kcal/mol)

Start: C[C@H]1C[C@]2(Cl)NCC[C@]2(C)O1
- C[C@H]1CC2=NCC[C@]2(C)O1.Cl: ΔE 20.0 kcal/mol
- C=CC[C@]1(Cl)NCC[C@]1(C)O: ΔE 14.6 kcal/mol
- C[C@H]1C[C@]2(Cl)[NH2+]C[CH-][C@]2(C)O1: ΔE 75.1 kcal/mol
- C=N[C@@]1(Cl)C[C@H](C)OC1(C)C: ΔE 17.5 kcal/mol
- C[C@H]1C[C@@]2(Cl)C[C@H](CCN2)O1: ΔE 5.3 kcal/mol